Easiest reactions found, calculated (gas phase, no zero-point energy; products apart; closed-shell steps only; machine-learned potential)

Reactions of NC(=O)CNO
→ N=C(O)CNO: barrier 197 ± 2 kJ/mol, reaction energy +49 ± 2 kJ/mol  ([1,3] hydrogen shift)
→ NC1(O)CNO1: barrier 216 ± 2 kJ/mol, reaction energy +110 ± 2 kJ/mol
→ C=C(N)O.N=O: barrier 228 ± 2 kJ/mol, reaction energy +217 ± 2 kJ/mol
→ N=CC(N)=O.O: barrier 240 ± 2 kJ/mol, reaction energy -107 ± 2 kJ/mol  (loss of water)
→ C=N.NC(=O)O: barrier 276 ± 2 kJ/mol, reaction energy -107 ± 2 kJ/mol

* * *

Reactions of CO[C@@]1(C=S)C[C@H](C)C1
→ C=O.CC1CC(=CS)C1: barrier 177 ± 3 kJ/mol, reaction energy +53 ± 3 kJ/mol  (loss of formaldehyde)
→ CC1CC(=C=S)C1.CO: barrier 301 ± 3 kJ/mol, reaction energy +85 ± 3 kJ/mol  (loss of methanol)

* * *

Reactions of CCSC(C)(Cl)C(C)C
→ CCSC(C)=C(C)C.Cl: barrier 154 ± 3 kJ/mol, reaction energy +66 ± 3 kJ/mol  (loss of hydrogen chloride)
→ C=C(Cl)C(C)C.CCS: barrier 285 ± 9 kJ/mol, reaction energy +93 ± 3 kJ/mol

* * *

Reactions of CCC1BCC=CC1
→ BC/C=C\C=C\CC: barrier 109 ± 2 kJ/mol, reaction energy +87 ± 2 kJ/mol
→ B=C/C=C\CCCC: barrier 226 ± 2 kJ/mol, reaction energy +180 ± 2 kJ/mol
→ C=CCCB/C=C\C: barrier 271 ± 2 kJ/mol, reaction energy +71 ± 2 kJ/mol